Lowest calculated barriers found (gas phase, electronic energies; reactants and products apart; closed-shell steps only; from a machine-learned potential)

**CCNCC(C)(C)C=S**
1. C=C.CC(C)(C=S)CN; Ea = 300 ± 3 kJ/mol, energy change 85 ± 3 kJ/mol
2. C.C=NCC(C)(C)C=S; Ea = 362 ± 9 kJ/mol, energy change 68 ± 3 kJ/mol
3. C=NCC.CC(C)C=S; Ea = 396 ± 3 kJ/mol, energy change 84 ± 3 kJ/mol
**COCCC(C)(F)Cl**
1. C=C(F)CCOC.Cl; Ea = 219 ± 2 kJ/mol, energy change 92 ± 2 kJ/mol
2. COC/C=C(/C)F.Cl; Ea = 220 ± 2 kJ/mol, energy change 88 ± 2 kJ/mol
3. COC/C=C(\C)Cl.F; Ea = 277 ± 2 kJ/mol, energy change 75 ± 2 kJ/mol
4. C=C(Cl)CCOC.F; Ea = 277 ± 2 kJ/mol, energy change 75 ± 2 kJ/mol
5. COC/C=C(/C)Cl.F; Ea = 282 ± 2 kJ/mol, energy change 70 ± 2 kJ/mol
6. COCCC(F)CCl; Ea = 319 ± 2 kJ/mol, energy change 21 ± 2 kJ/mol
7. C=O.CCC(C)(F)Cl; Ea = 375 ± 9 kJ/mol, energy change 35 ± 2 kJ/mol
8. COCC(C)(Cl)CF; Ea = 409 ± 2 kJ/mol, energy change 15 ± 2 kJ/mol
**CC1=CN[C@H](C)[C@@H]1N(C)O**
1. C/N=C1\C(C)=CNC1C.O; Ea = 244 ± 3 kJ/mol, energy change -135 ± 3 kJ/mol
2. CC/C(=C(/C)C=N)N(C)O; Ea = 326 ± 3 kJ/mol, energy change 27 ± 3 kJ/mol
3. C/C=N/C=C(/C)CN(C)O; Ea = 430 ± 3 kJ/mol, energy change 28 ± 3 kJ/mol
**CC1C=C1S.N#CC1(O)CC1**
1. C[C@H]1C(=S)[C@@H]1C(=N)C1(O)CC1; Ea = 97 ± 3 kJ/mol, energy change -126 ± 3 kJ/mol
2. CC1=CC1(S)C(=N)C1(O)CC1; Ea = 123 ± 3 kJ/mol, energy change -65 ± 3 kJ/mol
3. C[C@H]1C(=S)[C@@H]1/N=C/C1(O)CC1; Ea = 138 ± 3 kJ/mol, energy change -92 ± 3 kJ/mol
4. C[C@H]1C[C@]1(S)OC1(C#N)CC1; Ea = 153 ± 3 kJ/mol, energy change -168 ± 3 kJ/mol
5. C[C@H]1[C@@H](S)[C@@H]1OC1(C#N)CC1; Ea = 189 ± 3 kJ/mol, energy change -160 ± 3 kJ/mol
**CC1=C(O)OCN1O**
1. CC1=NCOC1(O)O; Ea = 102 ± 2 kJ/mol, energy change -222 ± 2 kJ/mol
**CC1CN=C=C(Cl)O1**
1. C=CC.N#CC(=O)Cl; Ea = 84 ± 2 kJ/mol, energy change -141 ± 2 kJ/mol
2. C=NC#CCl.CC=O; Ea = 180 ± 2 kJ/mol, energy change 45 ± 2 kJ/mol
**C=NC(=S)C(=S)C(C)C**
1. CC(C)C1=[S+]CN=C1[S-]; Ea = 54 ± 3 kJ/mol, energy change 6 ± 9 kJ/mol
2. CC(C)C(=S)C1=NCS1; Ea = 105 ± 3 kJ/mol, energy change -13 ± 3 kJ/mol
3. C#N.CC(C)C(S)=C=S; Ea = 194 ± 3 kJ/mol, energy change 67 ± 3 kJ/mol
4. C=CC.C=NC(S)=C=S; Ea = 252 ± 3 kJ/mol, energy change 154 ± 3 kJ/mol
**CC1=CCC(C)S1**
1. CC1=C[CH-]C(C)[SH+]1; Ea = 274 ± 2 kJ/mol, energy change 250 ± 2 kJ/mol
2. CC(=S)[C@H]1C[C@H]1C; Ea = 279 ± 9 kJ/mol, energy change 94 ± 2 kJ/mol
3. C=CCCC(C)=S; Ea = 290 ± 2 kJ/mol, energy change 86 ± 2 kJ/mol
4. CC/C=C\C(C)=S; Ea = 299 ± 2 kJ/mol, energy change 75 ± 2 kJ/mol
5. C/C=C/CC(C)=S; Ea = 316 ± 2 kJ/mol, energy change 75 ± 2 kJ/mol
6. C=CC/C=C(/C)S; Ea = 325 ± 2 kJ/mol, energy change 93 ± 2 kJ/mol
7. C/C=C\CC(C)=S; Ea = 334 ± 2 kJ/mol, energy change 79 ± 2 kJ/mol